Calculated reaction energies (gas phase, electronic energies; reactants and products apart; machine-learned potential, ±3 kJ/mol)

From CCSC/C(=C\F)OC

| product | reaction energy (kJ/mol) |
|---|---|
| C=C(CF)OC.CC=S | 68 |
| C=C(OC)C(F)SCC | -21 |
| C=C.CO/C(=C/F)CS | 104 |

From CC(Br)C1=NC1.NOC1=C2CC21

| product | reaction energy (kJ/mol) |
|---|---|
| C[C@H](Br)[C@@]1([C@]2(ON)[C@H]3C[C@H]32)C=N1 | -238 |

From CC(=N)P1SC[C@H]1[C@H](F)Cl

| product | reaction energy (kJ/mol) |
|---|---|
| C=CC(F)Cl.CC(=N)P=S | 107 |
| C/C(N)=P/[C@@H](C=S)[C@H](F)Cl | 55 |
| CC(=N)P1SC[C@@H](Cl)[C@H]1F | -37 |
| CC(=N)P1SC/C1=C\F.Cl | 81 |
| CC(=N)P1SC/C1=C/Cl.F | 54 |
| CC1=PSC[C@@H]([C@H](F)Cl)N1 | -44 |
| CC#N.F[C@H](Cl)[C@@H]1CSP1 | 39 |
| C.N#CP1SC[C@H]1[C@H](F)Cl | 16 |